Ring closure (ring of 4): 6 computed examples (gas phase, no zero-point energy; closed-shell steps only; from a machine-learned potential, ±0.6 kcal/mol)

barrier in kcal/mol
CN1OCC1C=C=S | C[N+]12OCC1C=C2[S-] | 15.0
C=C(C)C(=C)C(Br)OCC | CCOC(Br)C1=C(C)CC1 | 42.8
C/N=C(N)/C(C)=C(/C)Br | CC1=C(N)N(C)C1(C)Br | 46.3
O/C(=C\N=C\Br)CCl | O[C@]1(CCl)C=N[C@@H]1Br | 53.0
CC#CN(N)BCC | CCBN1[C-]=C(C)[NH2+]1 | 54.7
CC/C(F)=C(F)/C(Cl)=N\C | CCC1(F)C(F)=C(Cl)N1C | 58.7